Calculated relative energies of isomers, kcal/mol (gas phase, electronic energies; best shapes found; ±0.6 kcal/mol)

C[C@@H]1C(=O)C[C@@H](Br)N1O  0.0
C=CN(O)C(C)C(=O)Br  17.2
C/C=C(/Br)OC/C=N\O  31.4
C/C=C(/Br)OC/C=N/O  31.7

---

CC(N)C(=O)SC=O  0.0
CC(=N)C(=O)SCO  5.1
CC1NOCSC1=O  37.2
CC(C=O)NOC=S  51.0
CC1=C(O)SCON1  54.0
C[C@@H]1N2OCS[C@@]12O  62.2
CC(=C=O)NOCS  67.6

---

FC1=C2OCCC2CC1  0.0
CCOC1=CCC=C1F  5.5
CCOC1=C(F)C=CC1  9.2
CCOC1=C(F)CC=C1  9.5

---

C/N=C/C1(C)CCN=C1F  0.0
CN[C@@H]1[C@]2(C)CC=N[C@]12F  18.3
C=N/C=C(/C)CC/N=C/F  18.5
C=N[C@@H]1[C@]2(C)CCN[C@]12F  22.0
C=[N+]1[CH-][C@@]2(C)CCN[C@@]12F  39.1

---

CC(=O)/C=C1/CCN1N  0.0
CC(=O)C#CCCNN  20.4
CCN(N)C#CC(C)=O  22.6
CC(O)C#CCCN=N  27.0
CC(O)=C=C1CCN1N  30.3
C=C(O)C#CCCNN  30.4

---

C=CSSC=C  0.0
S=CCCC=S  1.4
C=CCC=S=S  2.6